Isomers, calculated energies in kcal/mol (gas phase, electronic energies; best shapes found; from a machine-learned potential, ±0.6 kcal/mol)

CCC(C)(S)CCO  0.0
CC(C)(S)CCCO  0.1
CC(C)(CS)CCO  1.2

OC1=CN=C2SCC2S1  0.0
C=C1SC(O)C=NC1=S  6.0
OC1C=NC2=C(CS2)S1  8.4
O/C=C\N=C1\SCC1=S  8.6
O/C=C/N=C1/SCC1=S  13.0
C1SC2=N[C@H]3O[C@H]3S[C@H]12  13.3
O=C/C=N\C1SCC1=S  21.8
O[S+]1C=C[N-]C2=C1CS2  24.3